Easiest reactions found, calculated (gas phase, no zero-point energy; products apart)

Start: CC(C)=C=C(CN)CO
- C=O.CC(C)C#CCN: barrier 191 ± 3 kJ/mol   energy change 88 ± 3 kJ/mol  (loss of formaldehyde)
- C=N.CC(C)C#CCO: barrier 217 ± 3 kJ/mol   energy change 107 ± 3 kJ/mol
- C=O.CC(C)=C=CCN: barrier 360 ± 3 kJ/mol   energy change 83 ± 3 kJ/mol  (loss of formaldehyde)
- C=N.CC(C)=C=CCO: barrier 416 ± 3 kJ/mol   energy change 98 ± 3 kJ/mol


Start: C=C1CC=C1O
- C=C=C(O)C=C: barrier 179 ± 1 kJ/mol   energy change 29 ± 1 kJ/mol  (ring opening)
- C[C@@]12C[C@@H]1C2=O: barrier 273 ± 1 kJ/mol   energy change 27 ± 1 kJ/mol
- C=C1CCC1=O: barrier 288 ± 1 kJ/mol   energy change -57 ± 1 kJ/mol
- C=CCC=C=O: barrier 329 ± 1 kJ/mol   energy change -43 ± 1 kJ/mol
- O[C@@]12C=C[C@@H]1C2: barrier 348 ± 8 kJ/mol   energy change 107 ± 1 kJ/mol
- CC1=CC=C1O: barrier 363 ± 1 kJ/mol   energy change 140 ± 1 kJ/mol  ([1,3] hydrogen shift)
- OC1=C2CC2C1: barrier 399 ± 1 kJ/mol   energy change 185 ± 1 kJ/mol


Start: CC(=C=O)C[SiH3]
- CC1(C=O)C[SiH2]1: barrier 137 ± 2 kJ/mol   energy change 10 ± 2 kJ/mol
- C=C(C=O)C[SiH3]: barrier 290 ± 2 kJ/mol   energy change -24 ± 2 kJ/mol  ([1,3] hydrogen shift)
- CC1=C(O)C1[SiH3]: barrier 387 ± 2 kJ/mol   energy change 161 ± 2 kJ/mol
- OC1=C(C[SiH3])C1: barrier 398 ± 2 kJ/mol   energy change 159 ± 2 kJ/mol